[R]CC#N with isoprene (addition): computed barriers for 6 substituents R (electronic energies, gas phase; relative to separate molecules; lowest routes found; machine-learned potential, ±3 kJ/mol)

R = isopropyl: C=CC(=C)C.CC(C)CC#N → C=C(C)C(C)N=C=CC(C)C

R,barrier / kJ/mol,reaction energy / kJ/mol
formyl,146,-6
cyano,146,-2
acetyl,153,1
propynyl,161,16
isopropyl,191,43
H,191,42